Computed barriers and reaction energies (electronic energies, gas phase; products apart; closed-shell steps only; ±0.5 kcal/mol)

C[Si](C)(C)c1cc(CC(=O)O)[n:2][nH:1]1 → C[Si](C)(C)c1cc(CC(=O)O)[nH:2][n:1]1 ([1,5] hydrogen shift): broken N1-H3; formed N2-H3; barrier 52.0 kcal/mol, ΔE 0.9 kcal/mol

C[Si](C)(C)[c:1]1cc(CC(=O)O)n[nH:2]1 → C[Si](C)(C)[CH:1]1C=C(CC(=O)O)N=[N:2]1 ([1,5] hydrogen shift): broken N2-H3; formed C1-H3; barrier 52.5 kcal/mol, ΔE 22.5 kcal/mol

C[Si](C)(C)c1cc([CH2:1][C:2](=O)[OH:3])n[nH]1 → C[Si](C)(C)c1cc([CH3:1])n[nH]1.O=[C:2]=[O:3] (loss of carbon dioxide): broken C1-C2, O3-H4; formed C1-H4; barrier 74.5 kcal/mol, ΔE -5.8 kcal/mol

---

CC(=O)c1cc(C#N)[nH:1][n:2]1 → CC(=O)c1cc(C#N)[n:1][nH:2]1 ([1,5] hydrogen shift): broken N1-H3; formed N2-H3; barrier 56.1 kcal/mol, ΔE -1.9 kcal/mol

N#Cc1cc(C([CH3:1])=[O:2])n[nH]1 → N#Cc1cc(C(=[CH2:1])[OH:2])n[nH]1 ([1,3] hydrogen shift): broken C1-H3; formed O2-H3; barrier 71.6 kcal/mol, ΔE 10.2 kcal/mol

CC(=O)c1cc(C#[N:2])[nH:1]n1 → CC(=O)C1=CC(=C=[NH:2])[N:1]=N1 (hydrogen shift): broken N1-H3; formed N2-H3; barrier 86.2 kcal/mol, ΔE 44.8 kcal/mol

N#Cc1c[c:1]([C:2](=O)[CH3:3])n[nH]1 → N#Cc1c[cH:1]n[nH]1.O=[C:2]=[CH2:3] (loss of ketene): broken C1-C2, C3-H4; formed C1-H4; barrier 92.1 kcal/mol, ΔE 31.2 kcal/mol

---

NCc1cc[nH:1][n:2]1 → NCc1cc[n:1][nH:2]1 ([1,5] hydrogen shift): broken N1-H3; formed N2-H3; barrier 50.2 kcal/mol, ΔE -1.2 kcal/mol

NCc1c[cH:1][nH:2]n1 → NCC1=C[CH2:1][N:2]=N1 ([1,5] hydrogen shift): broken N2-H3; formed C1-H3; barrier 53.9 kcal/mol, ΔE 25.7 kcal/mol

c1c[c:2](C[NH2:3])[n:1][nH]1 → C1=C[C:2]2(C[NH:3]2)[NH:1]N1 (rearrangement): broken N3-H4; formed N1-H4, C2-N3; barrier 75.0 kcal/mol, ΔE 49.1 kcal/mol

N[CH2:2]c1cc[nH][n:1]1 → N/[CH:2]=C1\C=CN[NH:1]1 ([1,3] hydrogen shift): broken C2-H3; formed N1-H3; barrier 83.4 kcal/mol, ΔE 33.5 kcal/mol

NCc1c[cH:1][nH:2]n1 → NCC1=N[NH2+:2][C-:1]=C1 ([1,2] hydrogen shift): broken C1-H3; formed N2-H3; barrier 88.8 kcal/mol, ΔE 68.9 kcal/mol

c1c[c:1]([CH2:2][NH2:3])n[nH]1 → [CH2:2]=[NH:3].c1c[cH:1]n[nH]1 (fragmentation): broken C1-C2, N3-H4; formed C1-H4; barrier 107.2 kcal/mol, ΔE 24.0 kcal/mol

---

FCc1cc[n:2][nH:1]1 → FCc1cc[nH:2][n:1]1 ([1,5] hydrogen shift): broken N1-H3; formed N2-H3; barrier 50.3 kcal/mol, ΔE -1.0 kcal/mol

FC[c:1]1ccn[nH:2]1 → FC[CH:1]1C=CN=[N:2]1 ([1,5] hydrogen shift): broken N2-H3; formed C1-H3; barrier 56.2 kcal/mol, ΔE 28.3 kcal/mol

FCc1c[cH:3][n:2][nH:1]1 → FCC(C=[C:3]=[NH:2])=[NH:1] (rearrangement): broken N1-N2, C3-H4; formed N2-H4; barrier 89.2 kcal/mol, ΔE 24.5 kcal/mol